Computed reactant, transition state and product (gas phase, electronic energies; ±0.7 kcal/mol)

C=C/C=C/F.C=[N+]([O-])[O-] → C=C/C=[C-]/F.C[N+](=O)[O-] (hydrogen transfer between molecules)

Start (Å)
C 0.714 0.829 -2.663
C 0.155 0.330 -1.552
C -1.253 0.501 -1.237
C -1.790 -0.044 -0.146
F -3.107 0.148 0.117
H 1.767 0.692 -2.863
H 0.132 1.384 -3.391
H 0.760 -0.221 -0.831
H -1.881 1.084 -1.902
H -1.277 -0.670 0.584
C 1.024 -0.306 2.882
N 0.991 -1.025 1.771
O 0.014 -1.839 1.557
O 1.913 -0.912 0.887
H 1.852 0.366 3.013
H 0.224 -0.448 3.585

Saddle point (Å), 28 kcal/mol above the start
C 0.942 1.414 -2.496
C 0.368 0.837 -1.426
C -0.995 1.049 -0.988
C -1.452 0.438 0.125
F -2.784 0.759 0.404
H 1.968 1.205 -2.763
H 0.392 2.104 -3.124
H 0.953 0.144 -0.828
H -1.633 1.707 -1.577
H -0.605 -0.352 1.207
C 0.167 -0.878 2.085
N 0.658 -2.089 1.515
O 0.033 -3.141 1.712
O 1.634 -2.029 0.753
H 0.996 -0.194 2.233
H -0.401 -1.104 2.980

Product (Å), +25 kcal/mol from the start
C 0.852 1.566 -2.579
C 0.262 1.001 -1.506
C -1.093 1.210 -1.059
C -1.544 0.577 0.056
F -2.896 0.937 0.293
H 1.878 1.341 -2.836
H 0.317 2.258 -3.216
H 0.846 0.310 -0.904
H -1.732 1.879 -1.638
H -0.428 -0.584 1.379
C 0.253 -1.048 2.143
N 0.777 -2.306 1.594
O 0.172 -3.344 1.844
O 1.772 -2.250 0.879
H 1.097 -0.391 2.317
H -0.294 -1.286 3.047

Changing bonds at start, saddle and product (Å; atoms numbered as listed): C4–H10 1.09, 1.58, 2.08; H10–C11 3.27, 1.28, 1.12


CC1NCC=C(C(=N)Br)S1 → C/C=[NH+]/C/C=C(\[S-])C(=N)Br (ring opening)

Start (Å)
C 2.000 -0.535 -1.874
C 0.704 -0.425 -1.102
N -0.054 0.721 -1.510
C -1.369 0.799 -0.897
C -1.437 0.517 0.576
C -0.438 0.038 1.331
C -0.554 -0.211 2.788
N 0.264 -0.815 3.532
Br -2.117 0.478 3.650
S 1.149 -0.392 0.688
H 2.590 -1.381 -1.525
H 2.592 0.371 -1.750
H 1.782 -0.666 -2.932
H 0.085 -1.311 -1.247
H 0.477 1.561 -1.315
H -2.041 0.107 -1.414
H -1.769 1.796 -1.083
H -2.386 0.708 1.058
H 1.053 -1.160 2.982

Saddle point (Å), 31 kcal/mol above the start
C 1.176 -1.418 -2.166
C 0.103 -0.682 -1.470
N 0.028 0.590 -1.467
C -0.931 1.387 -0.646
C -1.152 0.765 0.683
C -0.078 0.513 1.481
C -0.268 -0.111 2.831
N 0.633 -0.476 3.625
Br -2.080 -0.393 3.430
S 1.554 0.832 1.024
H 1.700 -2.026 -1.430
H 1.885 -0.744 -2.640
H 0.749 -2.090 -2.910
H -0.641 -1.202 -0.877
H 0.782 1.107 -1.902
H -1.848 1.484 -1.225
H -0.448 2.362 -0.556
H -2.161 0.555 0.999
H 1.530 -0.253 3.175

Product (Å), +24 kcal/mol from the start
C 0.910 -1.586 -2.573
C -0.215 -0.773 -2.050
N -0.052 0.116 -1.162
C -1.086 0.926 -0.525
C -1.035 0.688 0.956
C 0.133 0.751 1.640
C 0.165 0.513 3.116
N 1.180 0.500 3.856
Br -1.518 0.194 3.998
S 1.686 1.083 0.909
H 0.700 -2.643 -2.406
H 1.845 -1.319 -2.088
H 0.996 -1.438 -3.649
H -1.221 -0.939 -2.428
H 0.895 0.338 -0.642
H -2.054 0.678 -0.956
H -0.834 1.965 -0.756
H -1.961 0.463 1.461
H 1.995 0.681 3.259

Bond lengths, start to saddle to product (Å; atoms in order): C2–S10 1.84, 3.26, 3.98